[1,3] hydrogen shift, calculated barrier (electronic energies, gas phase; closed-shell steps only; ±0.6 kcal/mol)

barrier in kcal/mol
[NH2+]=C[N+](=O)[O-]>>[NH2+]=C=[N+]([O-])O  48
CCC/C(C)=C(/N)NC>>CCC/C(C)=C(/[NH3+])[N-]C  53
C=C(Cl)CC(C=O)C=O>>C=C(Cl)C/C(C=O)=C/O  57
NC1=CCC(=O)N1>>[NH3+]C1=CCC([O-])=N1  60
CPC1(C)CC(=O)CO1>>CPC1(C)C=C(O)CO1  79
C=CC=[NH2+]>>C=C=C[NH3+]  87